Computed reactions, easiest found (electronic energies, gas phase; relative to separate molecules; products apart, ions in contact; closed-shell steps only; ±0.6 kcal/mol)

C/C(=C\O)SCC(C)C
* C=C(C)C.CC(=S)CO, barrier 48.7 kcal/mol, ΔE = 19.4 kcal/mol
* C.CC(C)C[S+]=C=C[O-], barrier 79.6 kcal/mol, ΔE = 53.8 kcal/mol
* C=C([CH-]O)[SH+]CC(C)C, barrier 81.0 kcal/mol, ΔE = 76.2 kcal/mol
* CC#CO.CC(C)CS, barrier 92.2 kcal/mol, ΔE = 46.0 kcal/mol

N#C[C@]1(CCl)C[C@@H]1OCCl
* N#C/C(=C\Cl)CCOCCl, barrier 63.5 kcal/mol, ΔE = -6.5 kcal/mol

C/C(O)=[O+]/CB(O)O
* CC1=[O+]B(O)CO1.O, barrier 49.7 kcal/mol, ΔE = 0.8 kcal/mol
* C/C(O)=[O+]/B(O)CO, barrier 66.6 kcal/mol, ΔE = 12.9 kcal/mol
* C=C([OH2+])OCB(O)O, barrier 86.2 kcal/mol, ΔE = 42.1 kcal/mol

O=C(Cl)/N=N\Br.P[C@H]1C[C@@H]2O[C@H]12
* O=C(Cl)/N=N\[PH2](Br)C1CC2OC21, barrier 13.0 kcal/mol, ΔE = -16.9 kcal/mol
* Cl/C(=N/NBr)OP[C@H]1C[C@@H]2O[C@@H]21, barrier 38.5 kcal/mol, ΔE = -11.7 kcal/mol

C[SiH](CO)C(=O)N=C=O
* C[SiH](CO)N=C=O.[C-]#[O+], barrier 24.8 kcal/mol, ΔE = -23.3 kcal/mol
* C[SiH]1COC1=O.N=C=O, barrier 35.6 kcal/mol, ΔE = 12.3 kcal/mol
* C[Si]1(CO)O/C1=N/C=O, barrier 46.2 kcal/mol, ΔE = 14.4 kcal/mol
* C/[Si](CO)=C(/O)N=C=O, barrier 68.5 kcal/mol, ΔE = 34.9 kcal/mol

C#CC1=CCC1(C)Cl
* C#C/C(C=C)=C(/C)Cl, barrier 35.9 kcal/mol, ΔE = -6.3 kcal/mol
* C#CC1=CCC1=C.Cl, barrier 53.3 kcal/mol, ΔE = 21.0 kcal/mol
* C=C=C=CCC(=C)Cl, barrier 58.5 kcal/mol, ΔE = 6.3 kcal/mol
* C#CC1=C(C)C=C1.Cl, barrier 64.0 kcal/mol, ΔE = 52.9 kcal/mol
* C=C=C1C=CC1(C)Cl, barrier 84.2 kcal/mol, ΔE = 2.8 kcal/mol